Isomers, calculated energies in kJ/mol (electronic energies, gas phase; best shapes found; ±3 kJ/mol)

isomer,energy
CC1(N)CSC/C1=C/O,0
CC1(N)CSC/C1=C\O,16
C[C@H](C=O)[C@@](C)(N)C=S,57
C=C1CO[C@H](S)[C@]1(C)N,64
C=C(CO)C(C)(N)C=S,97
C[C@@]1(C=S)N[C@]1(C)CO,130
C=C(CO)[C@]1(N)C[C@H]1S,134

isomer,energy
C=NN(CC(=N)F)C(C)=O,0
C=NNC/C(F)=N\C(C)=O,46
CC1(O)CN=NCC(F)=N1,72
C=NN/C=C(F)/N=C(/C)O,79
C=NNC/C(F)=[NH+]\C(=C)[O-],206